Isomers by computed energy, kcal/mol (electronic energies, gas phase; best shapes found; from a machine-learned potential)

| isomer | energy |
|---|---|
| C[Se]CC=C=CO | 0.0 |
| C#CCC[Se](C)=O | 26.9 ± 0.5 |
| C[Se](=O)CC1C=C1 | 46.5 ± 0.5 |
| C[Se+]1CC[C-]=CO1 | 66.7 ± 2.1 |

| isomer | energy |
|---|---|
| BCCCC(C)N | 0.0 |
| B[C@H](CC)[C@@H](C)N | 1.8 ± 0.5 |
| C[C@H]([NH3+])[C@H]1[BH2-]CC1 | 29.7 ± 0.5 |

| isomer | energy |
|---|---|
| C[C@]12SCCC[C@@]1(C)S2 | 0.0 |
| CC1(C)C=CSC1(C)S | 3.0 ± 0.6 |
| C[C@]1(S)SC[C@@H]2C[C@@]21C | 8.2 ± 0.6 |
| CC(=S)[C@@]1(C)C[C@H]1CS | 25.0 ± 0.6 |
| C=C(S)[C@@]1(C)C[C@H]1CS | 28.8 ± 0.6 |

| isomer | energy |
|---|---|
| C=CC1(O)COCN=C1C | 0.0 |
| C=CC1(O)COCNC1=C | 8.0 ± 0.7 |
| C=CC(=O)/C(C)=N\COC | 12.7 ± 0.7 |
| C=CC(=O)COC/N=C/C | 12.7 ± 0.7 |